Calculated reaction energies (gas phase, no zero-point energy; products apart; closed-shell steps only; machine-learned potential, ±0.6 kcal/mol)

reactant: C[N:1]1CCC(Br)=C[CH2:3][CH2:2]1
product: C[NH:1]CC/C(Br)=C\[CH:3]=[CH2:2]
bonds: broken N1–C2, C3–H4; formed N1–H4
reaction energy: 11.4 kcal/mol

reactant: CN1CCC=[C:1]([Br:2])[CH2:3]C1
product: CN1CCC=[C:1]=[CH:3]C1.[BrH:2]
bonds: broken C1–Br2, C3–H4; formed Br2–H4
reaction energy: 47.5 kcal/mol

reactant: CN1CCC=[C:1](Br)[CH2:2][CH2:3]1
product: CN1CCC=[C:1](Br)[CH:3]1[CH3:2]
bonds: broken C1–C2, C3–H4; formed C1–C3, C2–H4
reaction energy: -4.7 kcal/mol